Computed reactions, easiest found (gas phase, electronic energies; products apart; machine-learned potential)

O=CC(=S)CCl
- OC1S/C1=C\Cl: Ea = 197 ± 2 kJ/mol, ΔE 57 ± 2 kJ/mol
- O=CC1(Cl)CS1: Ea = 210 ± 2 kJ/mol, ΔE 1 ± 2 kJ/mol
- OC1S/C1=C/Cl: Ea = 213 ± 2 kJ/mol, ΔE 61 ± 2 kJ/mol
- C=C(C=O)SCl: Ea = 219 ± 9 kJ/mol, ΔE 2 ± 2 kJ/mol
- ClC[C@@]12O[C@@H]1S2: Ea = 227 ± 2 kJ/mol, ΔE 211 ± 2 kJ/mol
- S[C]CCl.[C-]#[O+]: Ea = 255 ± 2 kJ/mol, ΔE 176 ± 2 kJ/mol

C=C/N=N/C#CC(N)CO
- C=C/N=N/C=C=CN.C=O: Ea = 195 ± 3 kJ/mol, ΔE 52 ± 3 kJ/mol
- C=CNN=C=C1[C@@H](N)[C@H]1O: Ea = 295 ± 3 kJ/mol, ΔE 43 ± 3 kJ/mol
- C=C/N=N/C=C1/OCC1N: Ea = 322 ± 3 kJ/mol, ΔE -70 ± 3 kJ/mol
- C#C/N=N/C=C.N=CCO: Ea = 324 ± 3 kJ/mol, ΔE 97 ± 3 kJ/mol